Computed reactions, easiest found (gas phase, no zero-point energy; reactants and products apart; closed-shell steps only)

Start: C=C/C=N/CP.CN1C=C(F)N1N

| product | reaction energy (kcal/mol) | barrier (kcal/mol) | kind |
|---|---|---|---|
| CN1[C@H]2CC=CN(CP)[C@@]2(F)N1N | -50.5 ± 0.9 | 24.1 ± 0.9 | [4+2] cycloaddition |

---

Start: C=CBCO.CC1NC(=S)O1

| product | reaction energy (kcal/mol) | barrier (kcal/mol) | kind |
|---|---|---|---|
| C=C[BH-](CO)OC(=S)/[NH+]=C/C | -15.3 ± 0.8 | 22.1 ± 0.8 |  |
| C=C[BH-]1COC2(S)NC(C)[O+]12 | -12.7 ± 0.8 | 29.4 ± 0.8 |  |

---

Start: C=CC[SiH3].CSC(F)(F)Cl

| product | reaction energy (kcal/mol) | barrier (kcal/mol) | kind |
|---|---|---|---|
| CSC(F)(F)C(C[SiH3])CCl | -29.2 ± 0.7 | 69.8 ± 2.1 |  |
| CC(C[SiH3])CSC(F)(F)Cl | -23.7 ± 0.7 | 85.6 ± 0.7 | addition |

---

Start: CCCSC(=O)/C=C/N

| product | reaction energy (kcal/mol) | barrier (kcal/mol) | kind |
|---|---|---|---|
| C=CC.N/C=C/C(O)=S | 26.0 ± 0.6 | 55.9 ± 0.7 | loss of propene |
| CCC=S.NCC=C=O | 45.4 ± 0.6 | 67.6 ± 0.6 |  |
| CCCSC(O)=C=CN | 40.7 ± 0.6 | 69.9 ± 0.6 | [1,3] hydrogen shift |

---

Start: CC(O)(O)N=N.CPC1=C(N)S1

| product | reaction energy (kcal/mol) | barrier (kcal/mol) | kind |
|---|---|---|---|
| CP/C(=C(/N)[S-])[N+](=N)C(C)(O)O | -38.6 ± 0.9 | 7.4 ± 0.9 |  |

---

Start: CCC(CC)C(O)(C#N)NC

| product | reaction energy (kcal/mol) | barrier (kcal/mol) | kind |
|---|---|---|---|
| CCC(CC)/C(C#N)=N/C.O | 5.0 ± 0.8 | 51.8 ± 0.8 | loss of water |
| C=N.CCC(CC)C(O)=C=N | 47.2 ± 0.8 | 66.7 ± 0.8 |  |

---

Start: CCC(C)C(=S)ON

| product | reaction energy (kcal/mol) | barrier (kcal/mol) | kind |
|---|---|---|---|
| CC/C(C)=C(\S)ON | 15.4 ± 0.6 | 65.8 ± 0.6 | [1,3] hydrogen shift |

---

Start: CC#C[C@]1(C)S[C@@H]1Cl

| product | reaction energy (kcal/mol) | barrier (kcal/mol) | kind |
|---|---|---|---|
| CC#CC(C)(Cl)C=S | 2.3 ± 0.6 | 41.1 ± 2.1 |  |
| C=C(C#CC)C(S)Cl | 1.4 ± 0.6 | 54.2 ± 2.1 |  |
| C=C=C=C(C)C(S)Cl | 11.6 ± 0.6 | 54.4 ± 0.6 |  |

---

Start: CCC1(S)CO1.NC(=O)ONO

| product | reaction energy (kcal/mol) | barrier (kcal/mol) | kind |
|---|---|---|---|
| CCC1(S)CO1.N=C(O)ONO | 19.2 ± 0.8 | 38.4 ± 0.8 | hydrogen shift, carried by another molecule |
| CCC1(SC(N)=O)CO1.ONO | 6.1 ± 0.8 | 50.6 ± 0.9 |  |

---

Start: CB1NNCN1C#N

| product | reaction energy (kcal/mol) | barrier (kcal/mol) | kind |
|---|---|---|---|
| CB1N=C=NCNN1 | 17.0 ± 0.6 | 45.2 ± 0.6 | [1,3] shift of a group |
| C=[NH+]N/[B-](C)=N\C#N | 27.6 ± 0.6 | 46.3 ± 0.6 | ring opening |
| [C]1NCB2NNCN12 | 34.6 ± 0.6 | 83.1 ± 0.6 |  |

---

Start: C/C=C(\N=C\O)C(=S)OC

| product | reaction energy (kcal/mol) | barrier (kcal/mol) | kind |
|---|---|---|---|
| C/C=C(\NC=O)C(=S)OC | -8.6 ± 0.7 | 35.0 ± 0.7 | [1,3] hydrogen shift |
| C=C/C(=N\CO)C(=S)OC | 19.8 ± 0.7 | 46.2 ± 0.7 | [1,5] hydrogen shift |
| C=O.CCC(=C=S)/N=C/O | 32.6 ± 0.7 | 70.6 ± 0.7 | loss of formaldehyde |

---

Start: C=C(CP)C(=O)PC

| product | reaction energy (kcal/mol) | barrier (kcal/mol) | kind |
|---|---|---|---|
| C=C(CP)/C(O)=P\C | 8.6 ± 0.6 | 49.4 ± 0.6 | [1,3] hydrogen shift |
| CPC(=O)C1(C)CP1 | -6.7 ± 0.6 | 55.1 ± 2.1 |  |
| CP1CC(CP)C1=O | -5.5 ± 0.6 | 61.0 ± 0.6 |  |
| C=C(CP)C1OP1C | 4.4 ± 0.6 | 68.6 ± 2.1 |  |